Computed reactions, easiest found (gas phase, no zero-point energy; reactants and products apart; closed-shell steps only)

reaction, barrier, reaction energy (kcal/mol)
C=C1OC(C)=NC(C)O1>>C/C=N/C(C)=O.C=C=O  32.5 ± 0.6  16.7 ± 0.6
C=C1OC(C)=NC(C)O1>>C=C1NC(C)OC(=C)O1  72.9 ± 0.6  16.8 ± 0.6
C=C1OC(C)=NC(C)O1>>CC1=N[C@]2(C)O[C@]2(C)O1  76.8 ± 0.6  -2.6 ± 0.6
CCCCNC(=O)O>>CCCCN=C(O)O  52.4 ± 0.6  20.6 ± 0.6
CCCCNC(=O)O>>CCCCN=C=O.O  58.7 ± 0.6  22.8 ± 0.6
CCCCNC(=O)O>>C=CCC.N=C(O)O  66.1 ± 0.6  38.0 ± 0.6
CCCCNC(=O)O>>CC1CCNC1(O)O  86.5 ± 0.6  16.8 ± 0.6
CCCCNC(=O)O>>C=CCC.NC(=O)O  87.5 ± 0.6  19.4 ± 0.6
CCCCNC(=O)O>>CCCC=N.O=CO  102.6 ± 0.6  33.1 ± 0.6
CCCCNC(=O)O>>CCCC=N.O[C]O  110.3 ± 0.6  75.5 ± 0.6
BOP(C#CF)C(F)/C=C\C>>BOP=C=C(F)C(C)/C=C/F  19.8 ± 0.8  -18.6 ± 0.8
BOP(C#CF)C(F)/C=C\C>>BOP=C=CF.CC=C=CF  55.1 ± 0.8  24.7 ± 0.8
BOP(C#CF)C(F)/C=C\C>>BOP(C#CF)/C=C/C=C.F  61.2 ± 0.8  6.9 ± 0.8
C=CCOC(C=C)C(=O)O>>C=CC.C=CC(=O)C(=O)O  42.1 ± 0.4  -1.1 ± 0.4
C=CCOC(C=C)C(=O)O>>C=CCO/C=C/C.O=C=O  43.0 ± 0.4  -11.8 ± 0.4
C=CCOC(C=C)C(=O)O>>C/C=C/C(=O)O.C=CC=O  44.6 ± 0.4  -5.7 ± 0.4
C=CCOC(C=C)C(=O)O>>O=C(O)C1CCCC=CO1  46.0 ± 0.4  -22.6 ± 0.4
C=CCOC(C=C)C(=O)O>>C=CCOC(C=C)=C(O)O  74.9 ± 0.4  17.0 ± 0.4
C=CCOC(C=C)C(=O)O>>C=CCOC1CCOC1=O  75.7 ± 0.4  -9.0 ± 0.4
C[C@H](S)CN(CF)[C@@H](F)Cl>>CC(S)CF.FC/N=C\Cl  93.9 ± 0.7  18.7 ± 0.7
C[C@H](S)CN(CF)[C@@H](F)Cl>>C.FCN(CC=S)C(F)Cl  96.6 ± 2.1  25.1 ± 0.7
C[C@H](S)CN(CF)[C@@H](F)Cl>>CC=S.CN(CF)C(F)Cl  109.3 ± 0.7  24.6 ± 0.7
C#C/C=C/COCC=C>>C#C[C@H]1C[C@H]1OCC=C  68.5 ± 0.4  7.5 ± 0.4
C=C(C(C)N)N(C)S>>C[C@H](N)[C@]1(C)SN1C  47.6 ± 0.6  -2.9 ± 0.6
C=C(C(C)N)N(C)S>>C[C@H]1N[C@]1(C)N(C)S  64.2 ± 0.6  6.5 ± 0.6
C=CC/C=C/Cl.COCC#N>>COCC(=N)C/C=C/C=C/Cl  33.5 ± 0.8  -15.0 ± 0.8
C=CC/C=C/Cl.COCC#N>>COC=C=NCCC/C=C/Cl  44.2 ± 0.8  7.9 ± 0.8
C=CC/C=C/Cl.COCC#N>>C=CCC(CCl)N=C=COC  47.5 ± 0.8  7.4 ± 0.8